Calculated reaction energies (electronic energies, gas phase; products apart; closed-shell steps only; from a machine-learned potential, ±0.6 kcal/mol)

Reactant: C[C@@H]1[C@H](CO)CCN[C@H]1C
Product: C[C@H]1[C@H](C)[NH2+]C[CH-][C@H]1CO
Reaction energy: 68.9 kcal/mol

Reactant: C[C@@H]1[C@H](CO)CCN[C@H]1C
Product: C=C[C@H](C)[C@H](CO)CCN
Reaction energy: 20.1 kcal/mol

Reactant: C[C@@H]1[C@H](CO)CCN[C@H]1C
Product: [CH2-][NH+]1CC(CO)C(C)C1C
Reaction energy: 64.8 kcal/mol

Reactant: C[C@@H]1[C@H](CO)CCN[C@H]1C
Product: C.C[C@H]1C=NCC[C@H]1CO
Reaction energy: 14.1 kcal/mol

Reactant: C[C@@H]1[C@H](CO)CCN[C@H]1C
Product: C/C=N/CCC(CC)CO
Reaction energy: 9.8 kcal/mol

Reactant: CC(=C=C=O)CF
Product: C/C(C=C=O)=C\F
Reaction energy: -14.3 kcal/mol

Reactant: CC(=C=C=O)CF
Product: CC1=C(C(=O)F)C1
Reaction energy: -1.6 kcal/mol

Reactant: CC(=C=C=O)CF
Product: CC1(F)CC1=C=O
Reaction energy: 2.4 kcal/mol

Reactant: CC(=C=C=O)CF
Product: CC#CC(=O)CF
Reaction energy: -0.7 kcal/mol

Reactant: CC(=C=C=O)CF
Product: C=C(C#CO)CF
Reaction energy: 18.0 kcal/mol

Reactant: C=C(CO)OC(=O)Br
Product: Br.C=C1COC(=O)O1
Reaction energy: -6.6 kcal/mol

Reactant: C=C(CO)OC(=O)Br
Product: C=C1COC(O)(Br)O1
Reaction energy: 0.4 kcal/mol

Reactant: C=C(CO)OC(=O)Br
Product: C#CCO.O=C(O)Br
Reaction energy: 29.4 kcal/mol

Reactant: C=C(CO)OC(=O)Br
Product: C=C(O)COC(=O)Br
Reaction energy: -5.8 kcal/mol

Reactant: C=C(CO)OC(=O)Br
Product: C=C=CO.O=C(O)Br
Reaction energy: 26.4 kcal/mol